Calculated reactions, lowest barriers found (gas phase, electronic energies; products in contact; ±0.7 kcal/mol)

**COC([O-])(CF)CC(N)=O**
  COC(O)(CF)CC(=N)[O-]   barrier 3.3 kcal/mol, energy change +1.6 kcal/mol
  COC(O)(/C=C(\N)[O-])CF   barrier 45.6 kcal/mol, energy change +20.6 kcal/mol
  COC(O)([CH-]F)CC(N)=O   barrier 52.0 kcal/mol, energy change +42.2 kcal/mol
  C=C(CF)OC.NC(=O)[O-]   barrier 58.9 kcal/mol, energy change +6.5 kcal/mol